[1,3] shift of a group, calculated (electronic energies, gas phase; closed-shell steps only; from a machine-learned potential)

reaction energy, barrier in kcal/mol
C#CCC(=O)/C=C(\[O-])CC(C)C | C#CCC(=O)C(C(=C)[O-])C(C)C | +19 ± 1 | 99 ± 2
CC1NCCOC(=S)O1 | CC1NCCOC(=O)S1 | -11 ± 1 | 17 ± 1
C#CN(C)C(F)=S | C#CS/C(F)=N/C | +5 ± 1 | 53 ± 1
CC(=O)C(=O)CC(=O)[O-] | C=C([O-])OC(=O)C(C)=O | +23 ± 1 | 34 ± 1
CC1(CO)CC1=S | C=C1SC1(C)CO | -11 ± 1 | 26 ± 2
C=C(CC)OC(=C)NF | C=C(CC)OC(=N)CF | -57 ± 1 | 37 ± 2